Lowest calculated barriers found (gas phase, electronic energies; relative to separate molecules; closed-shell steps only; from a machine-learned potential)

CN(C)C.O=S=O

| product | reaction energy (kcal/mol) | barrier (kcal/mol) |
|---|---|---|
| COS(=O)N(C)C | 5.8 ± 0.5 | 56.7 ± 0.5 |
| CN(C)S(C)(=O)=O | -10.0 ± 0.5 | 65.1 ± 0.5 |
| CN(C)CS(=O)O | 1.6 ± 0.5 | 68.3 ± 0.5 |


C=CO.O=S=O

| product | reaction energy (kcal/mol) | barrier (kcal/mol) |
|---|---|---|
| O=CCS(=O)O | -2.3 ± 0.4 | 10.2 ± 0.5 |
| C=COS(=O)O | 3.7 ± 0.4 | 29.2 ± 0.5 |
| O=S1CC(O)O1 | 4.6 ± 0.4 | 32.4 ± 0.4 |
| OC1COSO1 | 12.3 ± 0.4 | 44.3 ± 2.0 |
| O=S1OCC1O | 8.7 ± 0.4 | 46.9 ± 0.5 |
| O=S(O)/C=C\O | 9.7 ± 0.4 | 58.2 ± 0.4 |